Loss of carbon dioxide: 12 computed examples (gas phase, electronic energies; products apart; closed-shell steps only; machine-learned potential, ±0.6 kcal/mol)

(reaction energy; kcal/mol)
COc1cccc(CCC(=O)O)c1 → CCc1cccc(OC)c1.O=C=O: -4.5
O=C(O)CCc1cccc(O)c1 → CCc1cccc(O)c1.O=C=O: -4.0
O=C(O)Cc1cccc(CCCO)c1 → Cc1cccc(CCCO)c1.O=C=O: -6.2
Cc1cccc(CC(=O)O)c1 → Cc1cccc(C)c1.O=C=O: -6.0
COC(SC(=O)O)=C(C)C → COC(=S)C(C)C.O=C=O: -21.6
C=C(C)Cc1cccc(C(=O)O)c1 → C=C(C)Cc1ccccc1.O=C=O: -2.1
O=C(O)CCc1cccc(CC(=O)O)c1 → Cc1cccc(CCC(=O)O)c1.O=C=O: -5.3
O=C(O)Cc1cccc(Cl)c1 → C=C1C=CC=C(Cl)C1.O=C=O: 23.6
O=C(O)Cc1cccc(OO)c1 → Cc1cccc(OO)c1.O=C=O: -6.2
CN(C(=O)O)C1(C)CC1 → CNC1(C)CC1.O=C=O: 5.2
C[O+](CC(=O)O)[B-](F)(F)F → C[O+](C)[B-](F)(F)F.O=C=O: -8.2
O=C(O)Cc1cccc(Cl)c1 → C=C1C=C(Cl)C=CC1.O=C=O: 24.9